Calculated relative energies of isomers, kcal/mol (gas phase, electronic energies; best shapes found; ±0.6 kcal/mol)

CNC(=N)C(C)(C)S < CNC(=N)C(C)CS < C/N=C(/N)C(C)(C)S < CNC1(N)SC1(C)C
0.0, 1.9, 7.9, 9.4